Calculated reaction energies (gas phase, electronic energies; products apart; ±3 kJ/mol)

C=C=C(F)C[C@@H]1N[C@@H]1F
- C=CC(=C)F.FC1C=N1: ΔE 53 kJ/mol
- C=C=C(F)CC1C=N1.F: ΔE 92 kJ/mol
- C=C=C(F)CC/N=C/F: ΔE -63 kJ/mol
- C=C=C(F)/C=C/C(N)F: ΔE -83 kJ/mol
- C=C=C(F)CC(F)C=N: ΔE -56 kJ/mol
- FC1=CCN2[C@H](F)[C@@H]2C1: ΔE -118 kJ/mol